[1,3] hydrogen shift, calculated (gas phase, electronic energies; closed-shell steps only)

barrier, reaction energy in kcal/mol
OC/C=C\NC1=NNC1 → OC/C=C\N=C1/CNN1: 66 ± 1, 2 ± 1
C=C=C(O)C(=N)C=C → C=CC(=N)C(=O)C=C: 54 ± 1, -18 ± 1
C=CPC(=C=O)CCl → C/C=P/C(=C=O)CCl: 55 ± 1, -3 ± 1
CC#C[C@]1(N)C[C@]1(C)N → CC#C[C@]1(N)[CH-][C@]1(C)[NH3+]: 73 ± 1, 67 ± 1
O=CC[C]O → O[C]/C=C/O: 61 ± 1, -3 ± 1
O=C1C=C(S)SCC1 → OC1=CCSC(S)=C1: 64 ± 1, 12 ± 1
CCPC(=N)CF → CC/P=C(/N)CF: 47 ± 1, 0 ± 1
C/N=C(\C)[C@H]1C(=O)OP2O[C@@H]12 → CN/C(C)=C1\C(=O)OP2OC12: 46 ± 1, -11 ± 1
CSC=C=C(P)C(C)Br → CS/C=C\C(=P)C(C)Br: 47 ± 1, -12 ± 1
C=NC(N)(CC(=C)N)NN → C=NC(N)(CC(C)=N)NN: 69 ± 1, -4 ± 1
O=C1C=C(S)SCC1 → O=C1C=C([S-])[SH+]CC1: 43 ± 1, 35 ± 1
CC(=C=C=O)NC=O → C/C(C=C=O)=N\C=O: 42 ± 1, -4 ± 1
N#CBC=O → N#C/B=C/O: 75 ± 2, 25 ± 1
NC/C=C(\N)CF → NC/C=C(\[NH3+])[CH-]F: 85 ± 1, 59 ± 1
C=C(N)NC(C)(C)C(C)F → C=C([NH-])[NH2+]C(C)(C)C(C)F: 51 ± 1, 36 ± 1